Calculated reactions, lowest barriers found (electronic energies, gas phase; products apart; from a machine-learned potential, ±3 kJ/mol)

Reactions of CONC(=O)/C=C(\C)O

| product | barrier (kJ/mol) | reaction energy (kJ/mol) | kind |
|---|---|---|---|
| C=C(O)/C=C(\O)NOC | 146 | +69 | [1,5] hydrogen shift |
| C/C(O)=C\C(=N)O.C=O | 213 | -66 | loss of formaldehyde |
| CONC(=O)CC(C)=O | 240 | -35 | [1,3] hydrogen shift |
| C=C(C)O.CON=C=O | 250 | +123 |  |